Lowest calculated barriers found (gas phase, electronic energies; relative to separate molecules; products apart, ions in contact; closed-shell steps only)

# COC1=C(Cl)C=C(C)CN1C
* COC1=NCC(C)(C)C=C1Cl, Ea = 2.28 ± 0.03 eV, ΔE = -0.78 ± 0.03 eV  ([1,5] shift of a group)
* COC1C(Cl)=CC(C)=CN1C, Ea = 2.31 ± 0.03 eV, ΔE = -0.31 ± 0.03 eV  ([1,5] hydrogen shift)
* C=C1C=C(Cl)C(OC)N(C)C1, Ea = 2.89 ± 0.03 eV, ΔE = +0.13 ± 0.03 eV  ([1,5] hydrogen shift)
* C=[N+]1CC(C)C=C(Cl)[C-]1OC, Ea = 2.91 ± 0.09 eV, ΔE = +1.16 ± 0.03 eV  ([1,4] hydrogen shift)


# O=C1CC(=O)N(C2CC2)C(=O)N1
* O=C1CC(=O)N(C2CC2)C(O)=N1, Ea = 2.05 ± 0.04 eV, ΔE = +0.81 ± 0.04 eV  ([1,3] hydrogen shift)
* O=C1CC(O)=NC(=O)N1C1CC1, Ea = 2.07 ± 0.04 eV, ΔE = +0.61 ± 0.04 eV  ([1,3] hydrogen shift)
* O=c1cc(O)n(C2CC2)c(=O)[nH]1, Ea = 2.74 ± 0.04 eV, ΔE = +0.42 ± 0.04 eV  ([1,3] hydrogen shift)
* C=CCOC1=NC(=O)CC(=O)N1, Ea = 2.89 ± 0.04 eV, ΔE = +0.69 ± 0.04 eV
* C/C=C/N1C(=O)CC(=O)NC1=O, Ea = 3.00 ± 0.09 eV, ΔE = -0.33 ± 0.04 eV
* NC(=O)N(C(=O)C=C=O)C1CC1, Ea = 3.22 ± 0.04 eV, ΔE = +1.30 ± 0.04 eV
* C1=CC1.O=C1CC(O)=NC(=O)N1, Ea = 3.25 ± 0.04 eV, ΔE = +2.54 ± 0.04 eV
* O=C=NC(=O)C/C(O)=N/C1CC1, Ea = 4.06 ± 0.04 eV, ΔE = +1.52 ± 0.04 eV


# CCN(CN)C(C)(CC)CO
* C=C(CC)CO.CCNCN, Ea = 3.13 ± 0.03 eV, ΔE = +0.71 ± 0.03 eV


# O=S(=O)(O)OCC(O)CCl
* O=S(=O)([O-])[OH+]CC(O)CCl, Ea = 1.78 ± 0.03 eV, ΔE = +0.58 ± 0.03 eV  ([1,3] hydrogen shift)
* O=S1(O)(O)OCC(CCl)O1, Ea = 2.16 ± 0.03 eV, ΔE = +1.78 ± 0.03 eV
* C=C(O)CCl.O=S(=O)(O)O, Ea = 2.18 ± 0.03 eV, ΔE = +0.60 ± 0.03 eV
* O=S(=O)(O)OC(O)CCCl, Ea = 2.88 ± 0.03 eV, ΔE = -0.35 ± 0.03 eV
* O=S(=O)(O)OCC(Cl)CO, Ea = 2.98 ± 0.03 eV, ΔE = -0.04 ± 0.03 eV
* C=C(O)COS(=O)(=O)O.Cl, Ea = 2.98 ± 0.03 eV, ΔE = +0.73 ± 0.03 eV  (loss of hydrogen chloride)
* COS(=O)(=O)O.O=CCCl, Ea = 4.39 ± 0.03 eV, ΔE = +0.87 ± 0.03 eV


# CCC=C=C(S)Cl
* CCC=C=C=S.Cl, Ea = 1.89 ± 0.02 eV, ΔE = +0.49 ± 0.02 eV  (loss of hydrogen chloride)
* CC/C=C\C(=S)Cl, Ea = 1.90 ± 0.02 eV, ΔE = -0.83 ± 0.02 eV  ([1,3] hydrogen shift)
* C/C=C/C#CS.Cl, Ea = 2.16 ± 0.02 eV, ΔE = +0.55 ± 0.02 eV  (loss of hydrogen chloride)
* CCCC1=C(Cl)S1, Ea = 2.42 ± 0.02 eV, ΔE = +0.61 ± 0.02 eV
* CCC#CC(=S)Cl.[H][H], Ea = 2.63 ± 0.02 eV, ΔE = +1.23 ± 0.02 eV  (loss of hydrogen)
* C#CC(S)Cl.C=C, Ea = 2.64 ± 0.02 eV, ΔE = +1.41 ± 0.02 eV  (loss of ethylene)
* C#CC(=S)Cl.CC, Ea = 3.52 ± 0.02 eV, ΔE = +0.93 ± 0.02 eV  (loss of ethane)


# C#CNOC#C.CC1OC=C1O
* C#CON=C=C[C@H]1O[C@@H](C)[C@@H]1O, Ea = 0.97 ± 0.04 eV, ΔE = -2.23 ± 0.04 eV  (addition)
* C#CON=C=C[C@H]1O[C@H](C)[C@@H]1O, Ea = 0.98 ± 0.04 eV, ΔE = -2.20 ± 0.04 eV  (addition)


# C/C=C(/CO)OC#CCl
* CC=C=CO.O=C=CCl, Ea = 2.11 ± 0.03 eV, ΔE = -0.15 ± 0.03 eV
* CC1C(Cl)=[C-][O+]=C1CO, Ea = 2.14 ± 0.03 eV, ΔE = +0.39 ± 0.03 eV  (ring closure (ring of 5))
* C/C=C1/COC(Cl)[C]O1, Ea = 2.58 ± 0.09 eV, ΔE = +0.10 ± 0.03 eV


# C[CH-]C#N
* [CH2-]CC#N, Ea = 2.60 ± 0.01 eV, ΔE = +0.95 ± 0.01 eV  ([1,2] hydrogen shift)
* CC1[C-]=N1, Ea = 2.63 ± 0.01 eV, ΔE = +1.69 ± 0.02 eV  (ring closure (ring of 3))
* C=C.[C-]#N, Ea = 3.14 ± 0.09 eV, ΔE = -0.01 ± 0.01 eV  (loss of cyanide)
* C=C[C-]=N, Ea = 3.15 ± 0.01 eV, ΔE = +1.70 ± 0.01 eV  ([1,4] hydrogen shift)
* CC#C[NH-], Ea = 4.04 ± 0.03 eV, ΔE = +1.21 ± 0.01 eV